Computed reactant, transition state and product (gas phase, no zero-point energy; machine-learned potential, ±3 kJ/mol)

CC[C@@H](N)[C@@H](Cl)ON → CC/C(N)=C/ON.Cl (loss of hydrogen chloride)

19
reactant, positions in Å
C -1.460 -1.304 1.703
C -1.060 -0.281 0.647
C 0.453 -0.134 0.528
N 1.047 -1.371 0.042
C 0.779 1.015 -0.407
Cl 2.594 1.291 -0.416
O 0.338 0.751 -1.677
N 0.359 1.979 -2.431
H -2.540 -1.323 1.834
H -1.150 -2.309 1.422
H -1.013 -1.065 2.669
H -1.457 -0.568 -0.325
H -1.484 0.693 0.905
H 0.844 0.176 1.507
H 2.043 -1.246 -0.087
H 0.930 -2.102 0.731
H 0.381 1.959 -0.041
H -0.300 1.771 -3.175
H 1.280 1.983 -2.867

19
transition state, 145 kJ/mol above the reactant
C -1.193 -1.020 2.125
C -1.405 -0.263 0.821
C -0.182 -0.303 -0.070
N 0.203 -1.593 -0.538
C 0.028 0.787 -0.950
Cl 2.444 1.340 0.513
O 0.774 0.651 -1.978
N 1.387 1.921 -2.342
H -2.068 -0.928 2.763
H -1.031 -2.083 1.951
H -0.333 -0.624 2.665
H -2.247 -0.683 0.269
H -1.640 0.781 1.039
H 0.721 0.245 0.504
H 1.074 -1.546 -1.052
H 0.343 -2.218 0.243
H -0.262 1.792 -0.666
H 1.904 1.649 -3.171
H 2.067 2.013 -1.562

19
product, 39 kJ/mol relative to the reactant
C -1.172 -0.812 2.074
C -1.579 -0.322 0.686
C -0.459 -0.363 -0.308
N 0.108 -1.609 -0.571
C -0.085 0.735 -0.985
Cl 2.566 0.616 1.096
O 0.889 0.622 -1.952
N 1.595 1.874 -2.049
H -2.003 -0.716 2.770
H -0.884 -1.864 2.065
H -0.332 -0.237 2.464
H -2.402 -0.934 0.311
H -1.942 0.703 0.751
H 1.372 0.629 0.584
H 0.958 -1.553 -1.111
H 0.226 -2.185 0.247
H -0.552 1.702 -0.885
H 1.802 1.933 -3.040
H 2.480 1.696 -1.580

Changing bonds at start, saddle and product (Å; atoms numbered as listed): C3-H14 1.10, 1.20, 2.27; C5-Cl6 1.84, 2.88, 3.37; Cl6-H14 2.83, 2.04, 1.30


C=COC(C=C)C(F)F → O=CCC/C=C/C(F)F ([3,3] sigmatropic shift)

17
reactant, positions in Å
C -2.085 -2.157 0.560
C -0.947 -1.505 0.345
O -0.878 -0.463 -0.533
C 0.363 0.230 -0.539
C 0.566 1.031 0.706
C 1.655 0.920 1.463
C 0.308 1.090 -1.788
F 1.535 1.617 -2.021
F -0.554 2.120 -1.622
H -2.999 -1.869 0.065
H -2.091 -2.995 1.238
H -0.018 -1.767 0.837
H 1.189 -0.476 -0.674
H -0.231 1.715 0.965
H 2.453 0.238 1.202
H 1.783 1.514 2.356
H -0.005 0.519 -2.660

17
transition state, 122 kJ/mol above the reactant
C -1.096 -1.413 1.216
C -0.521 -1.710 0.001
O -0.598 -0.916 -1.008
C 0.632 0.493 -0.735
C 0.248 0.962 0.521
C 0.492 0.175 1.624
C 0.332 1.257 -1.987
F 1.434 1.974 -2.347
F -0.673 2.141 -1.793
H -1.873 -0.667 1.273
H -1.006 -2.114 2.035
H 0.187 -2.543 -0.053
H 1.507 -0.137 -0.818
H -0.501 1.739 0.570
H 1.306 -0.534 1.618
H 0.113 0.449 2.598
H 0.063 0.602 -2.813

17
product, -76 kJ/mol relative to the reactant
C -1.062 -1.271 1.256
C -0.936 -2.103 0.011
O -1.785 -2.203 -0.841
C 0.961 0.824 -0.692
C 0.073 0.742 0.295
C 0.113 -0.292 1.375
C 0.883 1.831 -1.788
F 2.067 2.501 -1.879
F -0.083 2.752 -1.550
H -2.018 -0.751 1.238
H -1.052 -1.952 2.110
H 0.027 -2.640 -0.096
H 1.798 0.140 -0.763
H -0.754 1.442 0.312
H 1.057 -0.840 1.329
H 0.070 0.191 2.351
H 0.686 1.390 -2.765

Bond lengths, start to saddle to product (Å; atoms in order): O3-C4 1.42, 1.89, 4.09; C1-C6 4.93, 2.28, 1.53